Isomers, calculated energies in kcal/mol (electronic energies, gas phase; best shapes found; ±0.6 kcal/mol)

O=C1CC(Br)C(=O)O1 < O=C1OC(=O)C1CBr < O=C1OC(O)=CC1Br < O=C1CC(Br)=C(O)O1 < O=C1CC(C(=O)Br)O1 < O=C=CC(Br)C(=O)O ≈ C=CC(=O)OC(=O)Br < O=C=C(Br)CC(=O)O
0.0, 14.9, 19.0, 19.4, 21.2, 22.2, 22.2, 26.6

C/N=C1/C=CCN1 < C/N=C/C=C\C=N < C=N/C=C\C=N\C < CN=C=CC1CN1
0.0, 19.4, 23.1, 45.0

C#CC1CC/C(=C\C)C1=C < C#C[C@H]1CCC2=C1C[C@H]2C < C=C1[C@H]2CCC3=C(C)C[C@@]132 < C=C1[C@H]2CC=C3[C@H](C)C[C@@]132
0.0, 20.4, 22.5, 23.2

C=NC(=O)CCCl < C/N=C(/Cl)CC=O < C=NC1(Cl)CCO1
0.0, 9.3, 23.9

CC1(C=C=N)CCCC1 < CC1(C#CN)CCCC1 < CCCCC(C)=C=C=N < C[C@]12CCC[C@H]1[C@H]2[C]N < CC1(C2=[C-][NH2+]2)CCCC1
0.0, 11.6, 24.3, 34.1, 56.9

S=C1COC(Cl)C1 < C=C(Cl)CSC=O < O=CCC(=S)CCl < O=C/C=C(\Cl)CS < O=C/C=C(/Cl)CS < O=CCC1(Cl)CS1 < O=CC/C(Cl)=C\S < O/C=C/C1(Cl)CS1 < O=CC[C-]1C[S+]1Cl
0.0, 0.3, 4.2, 4.4, 4.5, 6.0, 6.1, 13.2, 44.7

CCCCC1(OC)N=C1C < CCCCC(=C=NC)OC < CCCC/C(OC)=C1\CN1 < CCCC[C@]1(OC)[C@@H]2CN21
0.0, 4.5, 12.8, 17.2

CC1=C(S)C=NCC1 < CC1=C(S)CN=CC1 < CC1=CCNCC1=S < CC1=CCN2CC12S < [CH2-][N+]1=C(S)C(C)=CC1
0.0, 0.1, 1.6, 20.7, 31.1

CC(=O)NCC(N)O < CC(=O)OC(N)CN < C[C@]1(O)NC[C@H](N)O1 < CC(O)(O)NCC=N
0.0, 4.0, 12.0, 23.1

B[C@H]1CCB[C@]1(CC)CO < B[C@H]1COC[C@@]1(BC)CC < BC(=C)C(BC)(CC)CO
0.0, 3.6, 7.9